Computed reactant, transition state and product (gas phase, no zero-point energy; from a machine-learned potential, ±0.8 kcal/mol)

C[C@@H]([SiH3])[C@](S)(C#CN)CF → C[C@@H]([SiH3])[C@]1(CF)S[C@@H]1[C]N

Reactant (Å):
C 0.4 -1.8 0.3
C -0.4 -0.6 0.9
Si 0.0 -0.6 2.7
C -0.1 0.7 0.1
S -1.3 1.9 0.8
C -0.5 0.5 -1.3
C -0.7 0.4 -2.5
N -1.0 0.3 -3.8
C 1.3 1.3 0.2
F 2.2 0.4 -0.3
H 1.5 -1.7 0.4
H 0.0 -2.7 0.8
H 0.2 -1.9 -0.8
H -1.4 -0.8 0.8
H 1.5 -0.5 2.9
H -0.4 -1.8 3.3
H -0.6 0.6 3.4
H -1.2 2.8 -0.2
H -2.0 0.2 -4.0
H -0.4 -0.3 -4.3
H 1.3 2.2 -0.3
H 1.5 1.4 1.3

Transition state (Å), 40.4 kcal/mol above it:
C 0.5 -1.7 0.1
C -0.3 -0.6 0.8
Si 0.1 -0.7 2.6
C 0.0 0.8 0.2
S -1.2 2.1 0.6
C -0.4 0.9 -1.3
C -0.7 0.3 -2.3
N -1.5 0.0 -3.3
C 1.4 1.4 0.4
F 2.4 0.5 -0.0
H 1.5 -1.7 0.2
H 0.1 -2.7 0.5
H 0.3 -1.7 -1.0
H -1.3 -0.7 0.7
H 1.5 -0.6 2.9
H -0.5 -1.9 3.1
H -0.6 0.5 3.4
H -0.8 2.1 -1.1
H -2.5 0.1 -3.2
H -1.2 -0.3 -4.2
H 1.5 2.3 -0.1
H 1.5 1.5 1.5

Product (Å), at 3.3 kcal/mol:
C 0.9 -1.6 -0.3
C -0.1 -0.7 0.4
Si 0.0 -0.9 2.3
C 0.1 0.8 0.0
S -1.3 1.9 0.2
C -0.4 1.2 -1.3
C -1.0 0.2 -2.3
N -2.3 0.1 -2.1
C 1.4 1.5 0.5
F 2.5 0.9 -0.0
H 1.9 -1.5 0.0
H 0.6 -2.7 -0.0
H 0.8 -1.5 -1.3
H -1.1 -0.9 0.2
H 1.4 -0.7 2.8
H -0.5 -2.2 2.6
H -0.9 0.1 3.0
H 0.2 2.0 -1.8
H -2.8 0.5 -1.4
H -2.8 -0.6 -2.7
H 1.3 2.5 0.1
H 1.4 1.5 1.6

Changing bonds at start, saddle and product (Å; atoms numbered as listed): S5-H18 1.34, 1.82, 2.49; S5-C6 2.70, 2.38, 1.88; C6-H18 2.61, 1.24, 1.08